Reactions found by calculation (gas phase, no zero-point energy; relative to separate molecules; from a machine-learned potential, ±0.6 kcal/mol)

reactant: CC(C)CN=[C:1]=[S:2].C[NH2:3]
product: CC(C)C/N=[C:1](/[SH:2])[NH:3]C
bonds: broken N3–H4; formed C1–N3, S2–H4
reaction energy: -2.3 kcal/mol
barrier: 30.1 kcal/mol